Substituent effects on [R]c1ccc[nH]1 with hydroxyborane (addition), computed (gas phase, no zero-point energy; relative to separate molecules; lowest routes found; ±0.7 kcal/mol)

R = 2-hydroxyethyl: BO.OCCc1ccc[nH]1 → BOC1(CCO)CC=CN1

barrier, reaction energy (kcal/mol)
R = methoxy, 36, 0
R = aminomethyl, 40, +6
R = cyclopropyl, 42, +6
R = 4-fluorophenyl, 44, +9
R = fluoro, 45, -7
R = 2-hydroxyethyl, 48, +7